OCB(O)O with 7 partners: lowest computed barriers found (gas phase, electronic energies; reactants and products apart; closed-shell steps only; machine-learned potential, ±2 kJ/mol)

barrier and reaction energy in kJ/mol
hydroxyborane → OCB(O)O[BH2-][OH2+]   66   -1
hydrogen bromide → OC[B-](O)([OH2+])Br   107   26
hydrogen chloride → OC[B-](O)([OH2+])Cl   116   21
hydrogen cyanide → N=COCB(O)O   242   -49
2-methoxybutadiene → C=C(CCOB(O)CO)OC   254   -44
dimethylamine → CNCB(O)CO.O   288   129
methanethiol → CSOB(O)CO.[H][H]   434   141